Addition, calculated barrier and reaction energy (electronic energies, gas phase; relative to separate molecules; closed-shell steps only; from a machine-learned potential)

(barrier, reaction energy; eV)
C#CCCOCOC.C=CO → COCOCC/C=C/CC=O: 1.29 ± 0.02, -1.85 ± 0.02
C=NC1=NC1.FC1([SiH3])CC1 → C=NC1CN1[SiH2]C1(F)CC1: 1.53 ± 0.03, -2.15 ± 0.03
C=CCCOCOC.NN → COCOCCCCNN: 2.36 ± 0.03, -0.92 ± 0.03
C1=CCC=C1.COCOCC(=O)O → O=C(O)COCOCC1C=CCC1: 2.51 ± 0.09, -0.86 ± 0.02
C=C(C)COCOC.CNC → CNCC(C)(C)COCOC: 3.79 ± 0.03, -1.15 ± 0.03
C=C/C=C/OC.COCOCCF → CO/C=C/[C@@H](C)[C@H](F)COCOC: 4.10 ± 0.04, -0.89 ± 0.04